Calculated reaction path (gas phase, no zero-point energy; machine-learned potential, ±2 kJ/mol)

N#C[C@H]1CC[C@H]1O → N=C=CCCC=O

Reactant (Å):
N 2.690 0.708 -0.125
C 1.630 0.511 -0.545
C 0.254 0.276 -0.957
C -0.193 -1.186 -0.682
C -0.647 -0.747 0.727
C -0.721 0.693 0.193
O -0.415 1.778 1.005
H 0.082 0.697 -1.943
H 0.573 -1.951 -0.754
H -1.034 -1.444 -1.321
H -1.549 -1.183 1.146
H 0.171 -0.841 1.440
H -1.698 0.894 -0.243
H 0.478 1.667 1.348

Transition state (Å), 161 kJ/mol above it:
N 2.055 1.155 0.298
C 1.449 0.596 -0.565
C 0.388 0.070 -1.234
C -0.271 -1.193 -0.694
C -0.602 -0.729 0.724
C -0.759 0.763 0.468
O -0.183 1.650 1.166
H 0.181 0.436 -2.229
H 0.332 -2.097 -0.754
H -1.183 -1.362 -1.266
H -1.486 -1.180 1.178
H 0.242 -0.871 1.396
H -1.607 1.074 -0.145
H 1.064 1.560 0.941

Product (Å), at 65 kJ/mol:
N 2.290 1.167 0.185
C 1.499 0.595 -0.558
C 0.711 -0.133 -1.316
C -0.368 -1.019 -0.743
C -0.668 -0.706 0.721
C -1.233 0.682 0.854
O -0.810 1.532 1.599
H 0.854 -0.086 -2.385
H -0.086 -2.069 -0.842
H -1.280 -0.890 -1.332
H -1.420 -1.407 1.092
H 0.220 -0.791 1.345
H -2.096 0.896 0.195
H 2.006 2.100 0.472

Changing bonds at start, saddle and product (Å; atoms numbered as listed): C3-C6 1.56, 2.17, 3.02; O7-H14 0.96, 1.27, 3.09; N1-H14 2.82, 1.25, 1.02